CC(=N)Cl with 6 partners: lowest computed barriers found (electronic energies, gas phase; relative to separate molecules; products apart, ions in contact; from a machine-learned potential, ±0.5 kcal/mol)

| partner | products | barrier (kcal/mol) | reaction energy (kcal/mol) |
|---|---|---|---|
| dimethylamine | CC#N.C[NH2+]C.[Cl-] | 4 | -23 |
| hydroxylamine | CC(=N)ON.Cl | 28 | -7 |
| phenol | C[C@@](N)(Cl)[C@@H]1C=CC=CC1=O | 28 | 0 |
| methanethiol | CSC(C)(N)Cl | 38 | -15 |
| methyl vinyl ether | C=C(Cl)NC(C)OC | 39 | -12 |
| hydrogen cyanide | C=C(Cl)NC=N | 45 | -3 |